Computed reactions, easiest found (gas phase, no zero-point energy; relative to separate molecules; products in contact)

reaction, reaction energy, barrier (kcal/mol)
C/C=C(\O)N=O.CSC1CNO1>>C/C=C(\O)[N-]O.C/[S+]=C1/CNO1  28.6 ± 2.2  37.3 ± 2.2
C[C@H]1C(C)(C)O[C@H](O)[C@]1(N)S>>C[C@H]1C(C)(C)O[C@H](O)[C@]1([NH3+])[S-]  15.2 ± 0.8  28.1 ± 0.8
C[C@H]1C(C)(C)O[C@H](O)[C@]1(N)S>>C[C@@H](C(C)(C)O)[C@@](N)(S)C=O  6.1 ± 0.8  47.9 ± 0.8
C[C@H]1C(C)(C)O[C@H](O)[C@]1(N)S>>CCC(C)(C)OC(O)C(N)=S  2.8 ± 0.8  67.0 ± 0.8
C[C@H]1C(C)(C)O[C@H](O)[C@]1(N)S>>CC(C(N)=S)C(C)(C)OCO  3.8 ± 0.8  72.6 ± 0.8
C[C@H]1C(C)(C)O[C@H](O)[C@]1(N)S>>C[C@H]([C@@H](N)S)C(C)(C)OC=O  1.0 ± 0.8  85.4 ± 0.8